Calculated reaction path (electronic energies, gas phase; ±3 kJ/mol)

CN(C(O)S)N1CS1 → C[NH+](C(O)[S-])N1CS1 ([1,3] hydrogen shift)

Reactant (Å):
C -0.02 0.50 1.68
N -0.07 0.25 0.24
C 1.17 -0.40 -0.22
O 1.04 -0.83 -1.55
S 2.58 0.71 -0.00
N -1.09 -0.79 0.05
C -1.76 -0.61 -1.21
S -2.73 -0.08 0.19
H 0.19 -0.41 2.24
H -0.99 0.89 1.98
H 0.75 1.24 1.89
H 1.38 -1.30 0.37
H 1.23 -0.08 -2.12
H 1.89 1.81 -0.34
H -2.06 -1.53 -1.69
H -1.39 0.18 -1.84

Transition state (Å), 104 kJ/mol above it:
C -0.00 0.25 1.80
N 0.01 0.17 0.34
C 1.32 -0.49 -0.16
O 1.10 -1.20 -1.32
S 2.24 1.04 -0.39
N -1.16 -0.56 -0.09
C -1.57 -0.12 -1.40
S -2.60 0.50 -0.08
H -0.10 -0.75 2.22
H -0.85 0.86 2.11
H 0.93 0.71 2.12
H 1.68 -1.17 0.61
H 1.43 -0.65 -2.04
H 0.61 1.25 -0.14
H -1.99 -0.90 -2.02
H -0.94 0.61 -1.89

Product (Å), at 46 kJ/mol:
C 0.10 0.42 1.77
N 0.03 0.22 0.32
C 1.39 -0.42 -0.24
O 1.08 -0.88 -1.52
S 2.58 0.85 -0.19
N -1.12 -0.62 0.02
C -1.64 -0.36 -1.30
S -2.64 0.34 0.02
H 0.12 -0.57 2.23
H -0.78 0.96 2.10
H 1.01 0.97 1.97
H 1.52 -1.27 0.43
H 1.61 -0.32 -2.09
H -0.02 1.13 -0.16
H -2.03 -1.24 -1.79
H -1.10 0.34 -1.92

Changing bonds at start, saddle and product (Å; atoms numbered as listed): S5–H14 1.34, 1.65, 2.62; N2–H14 2.57, 1.32, 1.03


CO[C@](F)(N=O)N[C@@H]1NS1 → COC(F)(N=O)N/C=[NH+]\[S-] (ring opening)

Reactant (Å):
C 0.16 -1.91 0.55
O 0.20 -1.37 -0.77
C 0.82 -0.15 -0.90
F 0.74 0.13 -2.22
N 2.30 -0.39 -0.64
O 2.62 -0.10 0.49
N 0.35 0.94 -0.15
C -1.01 1.28 -0.26
N -1.44 2.28 0.65
S -2.26 0.71 0.94
H -0.19 -1.17 1.27
H -0.55 -2.73 0.51
H 1.14 -2.29 0.85
H 0.73 1.00 0.78
H -1.36 1.30 -1.29
H -2.12 2.88 0.20

Transition state (Å), 78 kJ/mol above it:
C -0.15 -1.91 0.02
O 0.18 -1.13 -1.14
C 0.96 -0.05 -0.90
F 1.24 0.49 -2.10
N 2.33 -0.52 -0.38
O 2.62 -0.07 0.69
N 0.41 0.93 -0.03
C -0.86 1.32 -0.13
N -1.40 2.16 0.75
S -1.67 0.94 2.12
H -0.62 -1.29 0.79
H -0.86 -2.65 -0.33
H 0.73 -2.41 0.41
H 0.91 1.13 0.83
H -1.37 1.01 -1.04
H -2.32 2.46 0.44

Product (Å), at -49 kJ/mol:
C -0.20 -1.96 -0.02
O 0.24 -1.23 -1.17
C 0.95 -0.09 -0.90
F 1.13 0.51 -2.10
N 2.34 -0.51 -0.44
O 2.48 -0.43 0.74
N 0.37 0.81 0.01
C -0.82 1.39 -0.25
N -1.49 1.92 0.74
S -1.00 1.87 2.37
H -0.81 -1.34 0.63
H -0.78 -2.78 -0.41
H 0.65 -2.35 0.54
H 0.63 0.78 1.00
H -1.19 1.43 -1.26
H -2.35 2.39 0.50

Changing bonds at start, saddle and product (Å; atoms numbered as listed): C8–S10 1.83, 2.42, 2.67